Calculated reactions, lowest barriers found (electronic energies, gas phase; reactants and products apart; machine-learned potential)

**CC1CO[SiH2]CC1=C=O**
  C[C@@H]1CO[Si@H]2C[C@@]12C=O   activation energy 185 ± 3 kJ/mol; reaction energy 51 ± 3 kJ/mol
  C=C1C(=O)[SiH2]OCC1C   activation energy 279 ± 3 kJ/mol; reaction energy 21 ± 3 kJ/mol
  C=CCO[SiH2]CC#CO   activation energy 291 ± 3 kJ/mol; reaction energy 207 ± 3 kJ/mol
  C=C(C)C(=C=O)C[SiH2]O   activation energy 323 ± 3 kJ/mol; reaction energy 13 ± 3 kJ/mol
  C/C=C/O[SiH2]CC#CO   activation energy 368 ± 3 kJ/mol; reaction energy 194 ± 3 kJ/mol


**C1=NC2=C3CC132.CNc1ncoc1Br**
  CNC1=N[C@@H]2O[C@@]1(Br)[C@]13[CH-][N+]#C[C@]21C3   activation energy 72 ± 4 kJ/mol; reaction energy -217 ± 10 kJ/mol


**CCC[C@@](O)(OC)[C@H](C)Cl**
  CCCC(=O)C(C)Cl.CO   activation energy 188 ± 3 kJ/mol; reaction energy 51 ± 3 kJ/mol
  C=CC(O)(CCC)OC.Cl   activation energy 257 ± 3 kJ/mol; reaction energy 92 ± 3 kJ/mol
  CCC/C(O)=C(/C)Cl.CO   activation energy 294 ± 3 kJ/mol; reaction energy 96 ± 3 kJ/mol
  CCC/C(OC)=C(\C)Cl.O   activation energy 300 ± 3 kJ/mol; reaction energy 92 ± 3 kJ/mol
  CC/C=C(\OC)C(C)Cl.O   activation energy 306 ± 3 kJ/mol; reaction energy 94 ± 3 kJ/mol
  CCCC(=O)OC.CCCl   activation energy 343 ± 3 kJ/mol; reaction energy -8 ± 3 kJ/mol
  CCC.COC(=O)C(C)Cl   activation energy 362 ± 3 kJ/mol; reaction energy 4 ± 3 kJ/mol


**Cc1ccc(/C=C/C=C\N)cc1**
  Cc1ccc(C/C=C\C=N)cc1   activation energy 131 ± 4 kJ/mol; reaction energy 21 ± 4 kJ/mol